Loss of hydrogen sulfide: 6 computed examples (gas phase, no zero-point energy; products apart; closed-shell steps only; machine-learned potential, ±0.6 kcal/mol)

reaction energy in kcal/mol
C=C(C)C(N)(S)ON>>C=C(C)C(=N)ON.S  6
C[C@@H]([C@H](C)Cl)[C@@H](O)S>>C[C@H](Cl)[C@H](C)C=O.S  12
CC/C(O)=C(\O)CS>>C=C(O)/C(O)=C\C.S  19
CC[C@@H](C)[C@](C)(F)S>>CC/C(C)=C(\C)F.S  19
CC[C@@H](S)[C@@H](C)N>>C/C=C/C(C)N.S  21
C=C(OC)/C(S)=C\C>>C=C(C#CC)OC.S  31